Loss of hydrogen sulfide, calculated barrier and reaction energy (gas phase, electronic energies; products apart; closed-shell steps only)

barrier, reaction energy in kJ/mol
C=C(S)CN(C)[SiH](C)F → C=C=CN(C)[SiH](C)F.S: 374 ± 3, 146 ± 3
C[SiH2]CC(C)(O)CSS → C[SiH2]CC(C)(O)C=S.S: 306 ± 3, 100 ± 3
CNSC(N)CCS → C=CC(N)SNC.S: 333 ± 2, 90 ± 2
CC(O)(S)C1=C(O)COC1 → C/C(O)=C1\COCC1=O.S: 118 ± 3, -5 ± 3
CP1OCC1(C)S → CC1=P2(C)OC12.S: 311 ± 9, 85 ± 2
N[C@@]1(S)NN=C[C@]12CC[C@@H]2Cl → N=C1NN=C[C@]12CC[C@@H]2Cl.S: 250 ± 3, 30 ± 3
C[C@@](O)(S)C[C@@H]1BC1 → CC(=O)CC1BC1.S: 188 ± 2, 37 ± 2
CC(O)(S)C1=C(O)COC1 → CC(=O)C1=C(O)COC1.S: 161 ± 3, 0 ± 3
NC#CC[C@@H](Cl)[C@](N)(S)CS → NC#CC/C(Cl)=C(\N)CS.S: 316 ± 3, 74 ± 3
SSC1=NCC1Br → S.S=C1N=CC1Br: 316 ± 2, 103 ± 2